Calculated reactions, lowest barriers found (gas phase, electronic energies; relative to the pair in contact; products in contact)

product, barrier, reaction energy (kJ/mol)

# C=[N+]([O-])[O-].CC(=N)CCl
C=[N+]([O-])OCC(C)=N.[Cl-]	61 ± 3	-48 ± 3
C=C(C)NC[N+](=O)[O-].[Cl-]	104 ± 3	-93 ± 3
CC(=N)CC[N+](=O)[O-].[Cl-]	173 ± 3	-171 ± 3
# CC(=[OH+])CC1CC1.O
OC(C[OH2+])CC1CC1	228 ± 1	117 ± 1
# C=[N+]([O-])[O-].CC(C)(C)C=C=O
C=[N+]([O-])O/C([O-])=C/C(C)(C)C	20 ± 3	-11 ± 3
CC(C)(C)/C=C(/[O-])C[N+](=O)[O-]	45 ± 3	-45 ± 3
C=C(C)C.C=C=O.C=[N+]([O-])[O-]	264 ± 3	75 ± 3
# C=CS.CC(=O)[O-]
C=C[S-].CC(=O)O	3 ± 2	-13 ± 2